Calculated relative energies of isomers, kcal/mol (electronic energies, gas phase; best shapes found; from a machine-learned potential, ±0.5 kcal/mol)

FC1=NPCC=C1 < FC1=CC=CPN1 < FC1=CC2CP2N1 < FC1=CCCP=N1 < FC1C=CCP=N1 < F[C@@]12C[C@@H]1CP=N2 < C=C/C=C(/F)N=P
0.0, 2.0, 6.3, 6.5, 9.8, 18.6, 27.9